Calculated reactions, lowest barriers found (electronic energies, gas phase; products apart; machine-learned potential, ±0.5 kcal/mol)

# C=C=C(S)C(N)=S
* C=C=C1SC1(N)S, activation energy 30 kcal/mol   ΔE = 26 kcal/mol
* C=C1S/C1=C(/N)S, activation energy 39 kcal/mol   ΔE = 18 kcal/mol
* C=C=C(S)C(=N)S, activation energy 42 kcal/mol   ΔE = 12 kcal/mol
* CC#CS.N=C=S, activation energy 53 kcal/mol   ΔE = 18 kcal/mol
* C#C/C(S)=C(\[NH3+])[S-], activation energy 58 kcal/mol   ΔE = 30 kcal/mol

# NC([SiH3])CO
* C=CN.O[SiH3], activation energy 41 kcal/mol   ΔE = -15 kcal/mol
* C=C(N)[SiH3].O, activation energy 67 kcal/mol   ΔE = 6 kcal/mol
* N.O/C=C\[SiH3], activation energy 73 kcal/mol   ΔE = 6 kcal/mol
* OCC1N[SiH2]1.[H][H], activation energy 78 kcal/mol   ΔE = 33 kcal/mol
* NC([SiH3])C=O.[H][H], activation energy 90 kcal/mol   ΔE = 24 kcal/mol
* C=O.NC[SiH3], activation energy 92 kcal/mol   ΔE = 22 kcal/mol

# S=C(Cl)[C@@]12C[C@@H]1[C@@H]2S
* S=CC1C/C1=C(/S)Cl, activation energy 20 kcal/mol   ΔE = 0 kcal/mol
* C=C(/C=C/S)C(=S)Cl, activation energy 32 kcal/mol   ΔE = -20 kcal/mol
* C=C/C(=C\S)C(=S)Cl, activation energy 38 kcal/mol   ΔE = -23 kcal/mol
* S=C=C(Cl)C/C=C/S, activation energy 39 kcal/mol   ΔE = -10 kcal/mol
* S[C@@]1(Cl)S[C@H]2[C@H]3C[C@]321, activation energy 59 kcal/mol   ΔE = 19 kcal/mol